Easiest reactions found, calculated (gas phase, electronic energies; relative to separate molecules; products apart, ions in contact; closed-shell steps only; ±0.03 eV)

reaction, barrier, reaction energy (eV)
C/C(O)=C(/Cl)C(N)N >> C/C(O)=C(/Cl)C=N.N  2.49  +0.44
C/C(O)=C(/Cl)C(N)N >> C/C(O)=C/C(N)(N)Cl  3.35  -0.14
CS(=O)C([O-])CC#N >> CS(=O)C(O)[CH-]C#N  1.55  +0.42
CS(=O)C([O-])CC#N >> CS(=O)C1CO1.[C-]#N  2.29  +1.86
CS(=O)C([O-])CC#N >> CS(=O)C(C#N)C[O-]  2.57  +0.59
OC[C@H]1CNC=C[C@@H]1S >> OC[C@H]1C[NH+]=CC[C@@H]1[S-]  1.75  +1.36
OC[C@H]1CNC=C[C@@H]1S >> OCCCN/C=C\C=S  3.52  +0.29
O=C1COON1.O[C@H]1N[C@@H]1CCl >> OC1=NOOC1.O[C@H]1N[C@@H]1CCl  1.43  +0.06
C[C@]1(O)CCC[C@H]1N=O >> C=C(O)CCC/C=N/O  1.65  +0.02
C[C@]1(O)CCC[C@H]1N=O >> CC1(O)CCC/C1=N/O  2.72  -0.76
C[C@]1(O)CCC[C@H]1N=O >> C=C1CCCC1N=O.O  3.04  +0.69
C=C1PC(=C)S1.NC1C/C1=N\O >> C=C1P[C@](C)([C@@]2(N=O)C[C@@H]2N)S1  1.56  -1.25
C=C1PC(=C)S1.NC1C/C1=N\O >> C=C1P[C@](C)([C@@]2(N=O)C[C@H]2N)S1  1.70  -1.17
C=C1PC(=C)S1.NC1C/C1=N\O >> C=C1P[C@](C)(N(O)C2=C[C@H]2N)S1  2.06  -0.08
C=C1PC(=C)S1.NC1C/C1=N\O >> C=C1P[C@H](CO/N=C2\C[C@H]2N)S1  2.57  -0.60